Calculated reactions (gas phase, no zero-point energy; ±0.03 eV)

{
  "reactant": "CCC(OC(=N)F)=C(C)C",
  "reactions_ev": [
    {
      "product": "CCC(=O)C(C)C.N#CF",
      "barrier": 2.26
    },
    {
      "product": "CCC(OC#N)=C(C)C.F",
      "barrier": 2.69,
      "type": "loss of hydrogen fluoride"
    }
  ]
}